Easiest reactions found, calculated (electronic energies, gas phase; products apart; closed-shell steps only; machine-learned potential)

reaction, barrier, reaction energy (kJ/mol)
NC(=O)CSCc1ccc(N)cc1 -> N=C(O)CSCc1ccc(N)cc1 | 197 ± 4 | 50 ± 4
NC(=O)CSCc1ccc(N)cc1 -> N=C1C=CC(CSCC(N)=O)=CC1 | 357 ± 4 | 125 ± 4
NC(=O)CSCc1ccc(N)cc1 -> CSCc1ccc(N)cc1.N=C=O | 367 ± 4 | 76 ± 4
C/C(=C/O)N(C)OC=N -> C/N=C(\C)C=O.N=CO | 77 ± 3 | -129 ± 3
C/C(=C/O)N(C)OC=N -> C/N=C(\C)CO.N=C=O | 79 ± 3 | -185 ± 3
N#CC1=CC1S -> N#C/C=C/C=S | 138 ± 2 | -155 ± 2
N#CC1=CC1S -> C=C(C#N)C=S | 169 ± 2 | -147 ± 2
CSCB(O)O -> CSC.O=BO | 305 ± 2 | 118 ± 2
CSCB(O)O -> CSB(O)CO | 337 ± 2 | 116 ± 2
CSCB(O)O -> COB(O)CS | 369 ± 2 | 57 ± 2
CSCB(O)O -> CS.OB1CO1 | 382 ± 2 | 250 ± 2
CSCB(O)O -> OB1CSCO1.[H][H] | 414 ± 2 | 132 ± 2
CN(C)C1=CC1 -> C=C[C]N(C)C | 148 ± 2 | 1 ± 2
CN(C)C1=CC1 -> [CH2-][N+](C)=C1CC1 | 237 ± 2 | 67 ± 2
CN(C)C1=CC1 -> C#CCN(C)C | 316 ± 9 | -54 ± 2
CN(C)C1=CC1 -> CN(C)C1C=C1 | 343 ± 2 | 21 ± 2
CN(C)C1=CC1 -> C[NH+](C)C1=C[CH-]1 | 381 ± 2 | 245 ± 2
CO[C@@H](O)[C@@H](C)N -> CC(N)C=O.CO | 189 ± 2 | 63 ± 2
CO[C@@H](O)[C@@H](C)N -> CO[C-](O)C(C)[NH3+] | 303 ± 2 | 293 ± 2
CO[C@@H](O)[C@@H](C)N -> C=CC(O)OC.N | 307 ± 2 | 80 ± 2